Lowest calculated barriers found (gas phase, no zero-point energy; reactants and products apart; closed-shell steps only)

Start: C=C=C1CC1S.C[Si@@H]1N[C@H]1F

| product | barrier (kcal/mol) | reaction energy (kcal/mol) |
|---|---|---|
| CC#CCC=S.C[Si@@H]1N[C@H]1F | 26 ± 1 | -19 ± 1 |
| C=C[C@@]1([Si@@]2(C)N[C@H]2F)C[C@H]1S | 43 ± 1 | -56 ± 1 |

Start: CC1=C(N)C=NOC1Cl

| product | barrier (kcal/mol) | reaction energy (kcal/mol) |
|---|---|---|
| CC(=C/Cl)/C(N)=C\N=O | 39 ± 1 | 22 ± 1 |
| CC1=C(Cl)ONC=C1N | 55 ± 1 | 16 ± 1 |
| CC1=C(N)[C]NOC1Cl | 73 ± 1 | 31 ± 1 |

Start: CSC1(C)OCCC(=O)O1

| product | barrier (kcal/mol) | reaction energy (kcal/mol) |
|---|---|---|
| C=C(OCCC(=O)O)SC | 51 ± 1 | 9 ± 1 |
| C=C1OCCC(=O)O1.CS | 58 ± 1 | 27 ± 1 |
| CSC1(C)OCC=C(O)O1 | 70 ± 1 | 20 ± 1 |
| COC(=O)CCOC(C)=S | 80 ± 1 | 3 ± 1 |

Start: FC1=C(F)SCC1

| product | barrier (kcal/mol) | reaction energy (kcal/mol) |
|---|---|---|
| FC(=S)C1(F)CC1 | 57 ± 2 | 10 ± 1 |
| FC1=C(F)[SH+]C[CH-]1 | 68 ± 1 | 60 ± 1 |